Easiest calculated reactions found for c1c[nH]c(C2CO2)c1, by partner (gas phase, no zero-point energy; relative to separate molecules; closed-shell steps only; machine-learned potential, ±3 kJ/mol)

| partner | products | barrier (kJ/mol) | reaction energy (kJ/mol) |
|---|---|---|---|
| ozone | C1=C[C@H]2OOO[C@@]2([C@@H]2CO2)N1 | 11 | -162 |
| hydrogen bromide | OC/C=C1/NC=CC1Br | 23 | -49 |
| formonitrile oxide | C1=C[C@H]2C=NO[C@@]2([C@@H]2CO2)N1 | 72 | -109 |
| methylborane | CB[C@H]1C=C[C@H]([C@@H]2CO2)N1 | 123 | -10 |
| vinyl alcohol | O[C@H]1C[C@@H]2C=C[C@@]1([C@H]1CO1)N2 | 140 | -9 |
| 1,3-butadiene | C1=CC[C@H]2NC([C@@H]3CO3)=C[C@H]2C1 | 141 | -66 |
| dimethylborane | CB(C)[C@]1([C@@H]2CO2)C=CCN1 | 142 | -7 |
| nitrone | CN(O)CC1(c2ccc[nH]2)CO1 | 172 | -105 |
| pyridine | C1=C[C@H]2N=C[C@@H]1[C@@H]1C=C([C@H]3CO3)N[C@@H]12 | 174 | 66 |
| trimethylamine | CC(OCN(C)C)c1ccc[nH]1 | 288 | -139 |